Easiest reactions found, calculated (gas phase, electronic energies; reactants and products apart; closed-shell steps only; from a machine-learned potential)

Reactions of C/C=C/CN(CC)OC

| product | barrier (eV) | reaction energy (eV) | kind |
|---|---|---|---|
| C/C=N\C/C=C/C.CO | 2.66 ± 0.03 | -0.69 ± 0.03 | loss of methanol |

Reactions of N=C(C=O)C(O)P

| product | barrier (eV) | reaction energy (eV) | kind |
|---|---|---|---|
| N=C(C=O)C=P.O | 2.10 ± 0.02 | 0.46 ± 0.02 | loss of water |
| N=C=CO.O=CP | 2.43 ± 0.02 | 1.82 ± 0.02 |  |
| N=C1[C@@H](O)O[C@H]1P | 2.47 ± 0.02 | 0.60 ± 0.02 |  |
| N[C]C(O)P.[C-]#[O+] | 2.55 ± 0.02 | 1.39 ± 0.02 | loss of carbon monoxide |

Reactions of C=C1C=C2OCOC12

| product | barrier (eV) | reaction energy (eV) | kind |
|---|---|---|---|
| C=C=CC1=COCO1 | 1.11 ± 0.01 | -0.55 ± 0.01 | ring opening |
| CC1=CC2=C1OCO2 | 3.62 ± 0.02 | 1.29 ± 0.01 | [1,5] hydrogen shift |

Reactions of C=C(S)NN.CSC(C)(C)C

| product | barrier (eV) | reaction energy (eV) | kind |
|---|---|---|---|
| CSC(C)(C)CCC(S)NN | 4.15 ± 0.04 | -0.89 ± 0.03 | addition |

Reactions of CSc1coso[nH]1.SC1NC[SiH2]1

| product | barrier (eV) | reaction energy (eV) | kind |
|---|---|---|---|
| CS[C@]1(S[C@@H]2NC[SiH2]2)COSON1 | 1.79 ± 0.04 | -0.92 ± 0.04 | addition |

Reactions of CC(=N)C(C)(C)C#CN

| product | barrier (eV) | reaction energy (eV) | kind |
|---|---|---|---|
| CC1(C)C(=C=N)C1(C)N | 1.83 ± 0.03 | 0.43 ± 0.03 |  |
| CC1=NC(N)=CC1(C)C | 2.72 ± 0.03 | -1.72 ± 0.03 |  |
| CC(=N)C(C)(C)C=C=N | 3.26 ± 0.03 | -0.52 ± 0.03 |  |

Reactions of C[C@H](O)[C@@](C)(N)N=O

| product | barrier (eV) | reaction energy (eV) | kind |
|---|---|---|---|
| C/C(N)=N\O.CC=O | 1.22 ± 0.02 | -0.12 ± 0.02 | loss of acetaldehyde |
| C/C(N)=N/O.C=CO | 1.57 ± 0.02 | 0.10 ± 0.02 |  |
| C/C(N)=[NH+]/[O-].CC=O | 1.81 ± 0.02 | 0.24 ± 0.02 | loss of acetaldehyde |

Reactions of C=NC#CC=O.C[C@]1(O)N[C@@H]1S

| product | barrier (eV) | reaction energy (eV) | kind |
|---|---|---|---|
| C=N/C(=C\C=O)O[C@@]1(C)N[C@@H]1S | 1.89 ± 0.04 | -1.71 ± 0.04 | addition |

Reactions of C=C[C@@H]1[C@H]2[C@H](CCl)[C@@H]12

| product | barrier (eV) | reaction energy (eV) | kind |
|---|---|---|---|
| C/C=C\C1=CC1CCl | 2.58 ± 0.02 | 0.00 ± 0.02 |  |
| ClC[C@H]1[C@@H]2C=CC[C@H]21 | 2.71 ± 0.02 | 1.10 ± 0.03 | [1,3] shift of a group |
| C=C/C=C/C=C\CCl | 2.73 ± 0.09 | -1.36 ± 0.02 |  |
| C=C[C@H]1C(Cl)[C@@H]1C=C | 3.01 ± 0.02 | -0.71 ± 0.02 |  |
| C=C[C@H]1[C@@H]2C(=C)[C@H]12.Cl | 3.05 ± 0.03 | 1.04 ± 0.02 | loss of hydrogen chloride |
| C=CCC1C=C1CCl | 3.26 ± 0.02 | 0.33 ± 0.02 |  |

Reactions of CC(=N)N.COCNC=N

| product | barrier (eV) | reaction energy (eV) | kind |
|---|---|---|---|
| C=NC=N.CC(=N)N.CO | 0.96 ± 0.03 | 1.05 ± 0.03 | loss of methanol |

Reactions of N#Cc1ccc([C@H]2[C@H]3C[C@H]32)cc1

| product | barrier (eV) | reaction energy (eV) | kind |
|---|---|---|---|
| N#CC1=CC/C(=C\C2C=C2)C=C1 | 2.95 ± 0.04 | 1.61 ± 0.04 |  |

Reactions of NC#COC#CO

| product | barrier (eV) | reaction energy (eV) | kind |
|---|---|---|---|
| [NH2+]=C=COC#C[O-] | 2.46 ± 0.02 | 0.04 ± 0.09 | [1,5] hydrogen shift |